Computed reactions, easiest found (gas phase, no zero-point energy; reactants and products apart; closed-shell steps only)

# CC=C=CCCO

| product | barrier (kcal/mol) | reaction energy (kcal/mol) | kind |
|---|---|---|---|
| C=C/C=C/C.C=O | 44 ± 1 | +6 ± 1 | loss of formaldehyde |
| C/C=C1/CCCO1 | 66 ± 1 | -26 ± 1 |  |
| C=CC=C=CC.O | 72 ± 1 | +9 ± 1 | loss of water |
| C=O.CC=C=CC | 93 ± 1 | +19 ± 1 | loss of formaldehyde |

# C=CC1CC1(N)N

| product | barrier (kcal/mol) | reaction energy (kcal/mol) | kind |
|---|---|---|---|
| C=CCCC(=N)N | 39 ± 1 | -20 ± 1 |  |
| C/C=C/CC(=N)N | 43 ± 1 | -23 ± 1 |  |
| C=CC(C)C(=N)N | 52 ± 1 | -22 ± 1 |  |
| NC1(N)C=CCC1 | 56 ± 2 | -24 ± 1 | [1,3] shift of a group |
| C=CC1CC1=N.N | 62 ± 1 | +26 ± 1 | loss of ammonia |

# F/C=N\OC1(Cl)OCPO1

| product | barrier (kcal/mol) | reaction energy (kcal/mol) | kind |
|---|---|---|---|
| O=C(Cl)OCPO/N=C\F | 55 ± 1 | -6 ± 1 |  |
| N=CF.O=PCOC(=O)Cl | 64 ± 2 | -35 ± 1 |  |
| C=POC(O)(Cl)O/N=C\F | 68 ± 1 | +4 ± 1 |  |
| F.[C-]#[N+]OC1(Cl)OCPO1 | 73 ± 1 | +37 ± 1 | loss of hydrogen fluoride |
| O=C(Cl)O/N=C\F.O=CP | 78 ± 1 | +21 ± 1 |  |

# C=C=CCc1ccc(F)cc1

| product | barrier (kcal/mol) | reaction energy (kcal/mol) | kind |
|---|---|---|---|
| C#CCC1C=C(F)C=CC1=C | 51 ± 1 | +30 ± 1 | [3,3] sigmatropic shift |
| F[C@]12C3=CCC4=C[C@H]1[C@H]2[C@@H]4C3 | 120 ± 2 | +68 ± 1 |  |

# CC(=O)CSN(C)O

| product | barrier (kcal/mol) | reaction energy (kcal/mol) | kind |
|---|---|---|---|
| CN1OC(C)(O)CS1 | 40 ± 1 | -4 ± 1 |  |
| C=NSCC(C)=O.O | 51 ± 1 | -23 ± 1 | loss of water |
| C/C(O)=C\SN(C)O | 64 ± 1 | +9 ± 1 | [1,3] hydrogen shift |
| C=C(O)CSN(C)O | 73 ± 1 | +11 ± 1 | [1,3] hydrogen shift |

# N#CCC=C=CBr

| product | barrier (kcal/mol) | reaction energy (kcal/mol) | kind |
|---|---|---|---|
| C#CC(Br)N=C=C | 54 ± 1 | +34 ± 1 | [3,3] sigmatropic shift |
| Br.C#C/C=C\C#N | 55 ± 1 | +15 ± 1 | loss of hydrogen bromide |
| N#CCC1C=C1Br | 65 ± 2 | +18 ± 1 |  |
| N#C/C=C/C=C/Br | 67 ± 1 | -19 ± 1 | [1,3] hydrogen shift |
| N=C1CC1C#CBr | 71 ± 1 | +43 ± 1 |  |
| C#N.C=CC#CBr | 77 ± 1 | +32 ± 1 | loss of hydrogen cyanide |
| BrC=C=CC1C=N1 | 78 ± 2 | +41 ± 1 |  |

# C=C[C@@]1(C)[C@@H](C)[C@H]1N

| product | barrier (kcal/mol) | reaction energy (kcal/mol) | kind |
|---|---|---|---|
| C/C=C(/C)C(C)C=N | 29 ± 1 | -12 ± 1 |  |

# CCBOC=O.OC1=COCC1

| product | barrier (kcal/mol) | reaction energy (kcal/mol) | kind |
|---|---|---|---|
| CCB(OC=O)C1(O)CCOC1 | 4 ± 1 | -30 ± 1 | addition |
| CCBO[C@H](O)[C@@H]1OCCC1=O | 19 ± 1 | -22 ± 1 | addition |

# CC(N)=C=CC#CC(C)(C)P

| product | barrier (kcal/mol) | reaction energy (kcal/mol) | kind |
|---|---|---|---|
| C/C(N)=C/C=C=C1CC1(C)P | 62 ± 1 | -3 ± 1 |  |
| C#CC=C=C(C)N.CC(C)=P | 95 ± 1 | +24 ± 1 |  |

# CC1=C[C@H](F)N(C)[C@@H]1C

| product | barrier (kcal/mol) | reaction energy (kcal/mol) | kind |
|---|---|---|---|
| C[C@@H]1C=CN(C)[C@]1(C)F | 59 ± 1 | -3 ± 1 |  |
| C/C=C(/C)C(F)/C=N/C | 65 ± 1 | +18 ± 1 |  |
| C=C/C(C)=C\C(F)NC | 71 ± 1 | +14 ± 1 |  |

# CC=C=CNC(C)=O

| product | barrier (kcal/mol) | reaction energy (kcal/mol) | kind |
|---|---|---|---|
| CC=C=C/N=C(\C)O | 45 ± 1 | +12 ± 1 | [1,3] hydrogen shift |
| C#CC(C)OC(C)=N | 60 ± 1 | +19 ± 1 | [3,3] sigmatropic shift |
| C/C=C\C=N\C(C)=O | 63 ± 1 | -9 ± 1 | [1,3] hydrogen shift |
| C=C(O)NC=C=CC | 70 ± 1 | +25 ± 1 | [1,3] hydrogen shift |
| CCC=C=NC(C)=O | 73 ± 1 | +2 ± 1 |  |
| C=C([O-])/[NH+]=C/C=C/C | 74 ± 1 | +18 ± 1 | [1,5] hydrogen shift |
| C/C=C/C=N\C(C)=O | 79 ± 1 | -9 ± 1 |  |
| C/C=C1/CN=C(C)O1 | 79 ± 1 | -13 ± 1 |  |
| C.CC=C=CN=C=O | 87 ± 1 | +18 ± 1 | loss of methane |

# CSC1=NC1(C)CCl

| product | barrier (kcal/mol) | reaction energy (kcal/mol) | kind |
|---|---|---|---|
| CS[C]/N=C(\C)CCl | 39 ± 1 | +9 ± 1 | ring opening |
| CSC(=N)/C(C)=C/Cl | 50 ± 2 | -19 ± 1 |  |
| C=C(C)/N=C(\Cl)SC | 52 ± 1 | -17 ± 1 |  |
| [C-]#[N+]C(C)(CCl)SC | 54 ± 1 | -9 ± 1 |  |
| C=C(CCl)C(=N)SC | 54 ± 2 | -18 ± 1 |  |
| CSC1(CCl)N=C1C | 84 ± 1 | +3 ± 1 | [1,3] shift of a group |